Calculated reaction path (electronic energies, gas phase; ±0.6 kcal/mol)

C/C=C(\O)N(C)COC → C/C=C(\[O-])[NH+](C)COC ([1,3] hydrogen shift)

22
reactant, positions in Å
C 3.134 1.531 0.660
C 1.656 1.359 0.507
C 1.040 0.175 0.498
O 1.754 -0.993 0.516
N -0.347 -0.041 0.500
C -1.190 1.075 0.885
C -0.847 -0.750 -0.647
O -1.867 -1.626 -0.226
C -2.482 -2.250 -1.331
H 3.608 0.588 0.921
H 3.588 1.891 -0.265
H 3.365 2.262 1.437
H 1.043 2.241 0.391
H 1.201 -1.644 0.961
H -1.181 1.882 0.142
H -2.207 0.707 0.989
H -0.854 1.470 1.839
H -1.261 -0.048 -1.391
H -0.029 -1.307 -1.111
H -3.261 -2.898 -0.941
H -2.930 -1.513 -2.004
H -1.765 -2.850 -1.898

22
transition state, 33.9 kcal/mol above the reactant
C 3.088 1.595 0.054
C 1.646 1.196 0.106
C 1.238 0.055 0.671
O 1.816 -0.958 1.266
N -0.188 -0.379 0.749
C -1.071 0.470 1.554
C -0.733 -0.723 -0.555
O -1.913 -1.441 -0.347
C -2.559 -1.728 -1.572
H 3.692 0.873 0.600
H 3.458 1.638 -0.971
H 3.246 2.578 0.499
H 0.893 1.849 -0.318
H 0.513 -1.252 1.303
H -1.245 1.417 1.042
H -2.014 -0.044 1.708
H -0.583 0.660 2.505
H -0.930 0.195 -1.124
H 0.018 -1.319 -1.082
H -3.454 -2.292 -1.334
H -2.837 -0.807 -2.092
H -1.917 -2.324 -2.225

22
product, 17.0 kcal/mol relative to the reactant
C 2.963 1.862 0.160
C 1.583 1.313 0.370
C 1.395 0.001 0.626
O 2.037 -1.039 0.743
N -0.222 -0.373 0.779
C -1.134 0.599 1.400
C -0.675 -0.831 -0.534
O -1.907 -1.473 -0.371
C -2.346 -2.047 -1.590
H 3.702 1.081 0.333
H 3.104 2.235 -0.856
H 3.180 2.686 0.842
H 0.736 1.978 0.320
H -0.128 -1.196 1.372
H -1.243 1.450 0.736
H -2.106 0.140 1.561
H -0.697 0.927 2.338
H -0.758 0.047 -1.180
H 0.090 -1.508 -0.917
H -3.324 -2.478 -1.404
H -2.427 -1.287 -2.372
H -1.659 -2.827 -1.922

Bond lengths, start to saddle to product (Å; atoms in order): O4-H14 0.96, 1.34, 2.26; N5-H14 2.28, 1.25, 1.02